Isomers by computed energy, kcal/mol (gas phase, electronic energies; best shapes found)

N#CCC1N[SiH2]ONS1 < N=C1CC2N[SiH2]ON1S2 < N#C/C=C/SNO[SiH2]N < N=C=CC1N[SiH2]ONS1 < N=C=[C-]C1[NH2+][SiH2]ONS1
0.0, 3.1 ± 0.6, 3.9 ± 0.6, 22.9 ± 0.6, 80.7 ± 0.6

N[C@@]1(S)CC=N[C@H](C(=O)F)C1 < N[C@]12C[C@@H](C(=O)F)N[C@H](C1)S2 < [NH3+][C@@]1([S-])CC=N[C@H](C(=O)F)C1
0.0, 4.4 ± 0.8, 22.9 ± 0.8

CC1=NOCC1(C)C < CC1=NOCCC1C < C=C(CC)/C(C)=N/O < C/C=C(C)\C(C)=N/O < CCC1(C)ON=C1C < CC/C(C)=C(/C)N=O
0.0, 4.8 ± 0.6, 9.9 ± 0.6, 11.3 ± 0.6, 17.0 ± 0.6, 23.6 ± 0.6

C#C/C(C)=C\C=S < C#C/C(C)=C/C=S < C#CC1(C)C=CS1
0.0, 1.7 ± 0.5, 11.1 ± 0.5

NC1=NSOC=C1F ≈ NC1=NSC1(F)C=O < N=C=NS/C(F)=C/O < N=C1NSC1(F)C=O < N/C(N=S)=C(\F)C=O
0.0, 0.0, 4.9 ± 0.6, 6.4 ± 0.6, 7.8 ± 2.1

CC1(Br)CC(=O)C=CN1 < NC1CC(=O)C=C(Br)C1 < C[C@@]1(Br)CC(=O)[C@@H]1C=N < C[C@@]1(Br)CC(=O)[C@H]1C=N < C=C(Br)CC(=O)CC=N < C=C(Br)C/C(O)=C\C=N < C=C(Br)/C=C(/O)CC=N
0.0, 7.4 ± 0.6, 29.2 ± 0.6, 29.5 ± 0.6, 30.1 ± 0.6, 35.0 ± 0.6, 35.3 ± 0.6

BrCC1C/C1=C1/PS1 < P=C(S)C1=C(CBr)C1 < C=C1C/C1=C(\P)SBr < P/C(S)=C1\C\C1=C/Br < PC(=S)C1=C(CBr)C1
0.0, 20.4 ± 0.6, 21.4 ± 0.6, 22.1 ± 0.6, 22.3 ± 0.6

C/C(CBr)=C(\O)C=S < CC1(CBr)SC=C1O < C=C(C)/C(O)=C\SBr < C=C(CBr)/C(O)=C\S < CC(=C/Br)/C(O)=C\S < C[C@@]1(CBr)C(=O)[C@H]1S
0.0, 8.1 ± 0.6, 8.6 ± 0.6, 12.7 ± 0.6, 12.9 ± 0.6, 23.4 ± 0.6

CC1CB(O)C(=O)PO1 < CC(=O)CB(O)C(O)=P < CC1(O)CB(O)C(=P)O1 < CC(=O)CB(O)C(=O)P < CC1=CB(O)C(O)(P)O1 < C=C(O)CB(O)C(=O)P
0.0, 7.0 ± 0.6, 9.4 ± 0.6, 11.3 ± 0.6, 14.2 ± 0.6, 23.0 ± 0.6

F[C@@]1(Cl)[C@@]2(Cl)CC[C@]1(P)S2 < CCC1(F)C(=P)SC1(Cl)Cl < F[C@@]12CC[C@]1(P)SC2(Cl)Cl < FC1(C(S)(Cl)Cl)CCC1=P < FC1(C(S)(Cl)Cl)CC=C1P
0.0, 10.2 ± 0.7, 15.1 ± 0.7, 21.7 ± 0.7, 24.0 ± 0.7